Computed reactions, easiest found (electronic energies, gas phase; products apart; closed-shell steps only)

**CCCC#CC(=O)N1CC1**
→ C=C/N=C(\O)C#CCCC: barrier 239 ± 9 kJ/mol, reaction energy -29 ± 3 kJ/mol
→ C=C.C=C=CC(=O)N1CC1: barrier 246 ± 3 kJ/mol, reaction energy 101 ± 3 kJ/mol  (loss of ethylene)
→ C1CN1.CCC=C=C=C=O: barrier 255 ± 3 kJ/mol, reaction energy 161 ± 3 kJ/mol
→ CCCC#CCCN=C=O: barrier 258 ± 9 kJ/mol, reaction energy -124 ± 3 kJ/mol
→ CCCC1=C2C(=O)N2CC1: barrier 275 ± 9 kJ/mol, reaction energy 18 ± 3 kJ/mol
→ CC1CC1=C=C(O)N1CC1: barrier 315 ± 3 kJ/mol, reaction energy 149 ± 3 kJ/mol

* * *

**C[BH2-][NH+](C(C)=O)C(C)C**
→ BNC(C)C.CC(C)=O: barrier 187 ± 3 kJ/mol, reaction energy -29 ± 3 kJ/mol  (loss of acetone)
→ C.C[BH2-][N+](=C=O)C(C)C: barrier 359 ± 3 kJ/mol, reaction energy 73 ± 3 kJ/mol  (loss of methane)
→ C.C/C=[NH+]/[BH-](C)C(C)=O: barrier 440 ± 3 kJ/mol, reaction energy 23 ± 3 kJ/mol  (loss of methane)

* * *

**CC(C)(O)[C@]1(N)C[C@@H]1O**
→ CC(C)(O)C(=N)CCO: barrier 225 ± 3 kJ/mol, reaction energy -59 ± 3 kJ/mol
→ CC(C)(O)C(C)(N)C=O: barrier 296 ± 3 kJ/mol, reaction energy -80 ± 3 kJ/mol
→ CC(C)(O)C(N)CC=O: barrier 307 ± 3 kJ/mol, reaction energy -76 ± 3 kJ/mol
→ CC(C)=C(N)C(O)CO: barrier 350 ± 3 kJ/mol, reaction energy -28 ± 3 kJ/mol
→ CC(C)=O.N[C@H]1C[C@@H]1O: barrier 363 ± 3 kJ/mol, reaction energy 52 ± 3 kJ/mol  (loss of acetone)

* * *

**CS(=O)(=O)C1CC=CC(=O)C1**
→ C=S(=O)(O)C1CC=CC(=O)C1: barrier 262 ± 3 kJ/mol, reaction energy 193 ± 3 kJ/mol  ([1,3] hydrogen shift)
→ CS(=O)(O)=C1CC=CC(=O)C1: barrier 275 ± 3 kJ/mol, reaction energy 208 ± 3 kJ/mol  ([1,3] hydrogen shift)
→ C=S1(=O)OC2CC(=O)CC1C2: barrier 309 ± 3 kJ/mol, reaction energy 174 ± 3 kJ/mol
→ C=S1(=O)OC2CCC1CC2=O: barrier 332 ± 3 kJ/mol, reaction energy 192 ± 3 kJ/mol
→ O=S1(=O)C[C@]2(O)C=CC[C@H]1C2: barrier 351 ± 9 kJ/mol, reaction energy 4 ± 3 kJ/mol
→ CS(=O)(=O)[C@H]1CC[C@@H]2C(=O)[C@H]12: barrier 386 ± 9 kJ/mol, reaction energy 124 ± 3 kJ/mol

* * *

**C[C@H](CS)C(=O)[C@@H]1C=CC1**
→ C=C/C=C/C(=O)C(C)CS: barrier 137 ± 3 kJ/mol, reaction energy -52 ± 3 kJ/mol  (ring opening)
→ C[C@H](CS)[C@H]1O[C@@H]2C=C[C@H]12: barrier 329 ± 3 kJ/mol, reaction energy 105 ± 3 kJ/mol

* * *

**O=C1C=CCC(C(F)F)C1**
→ F.O=C1C=CC/C(=C\F)C1: barrier 293 ± 3 kJ/mol, reaction energy 86 ± 3 kJ/mol  (loss of hydrogen fluoride)
→ O=C1C[C@H]2CC[C@@H]1C2(F)F: barrier 301 ± 9 kJ/mol, reaction energy -26 ± 3 kJ/mol
→ OC1=C=CCC(C(F)F)C1: barrier 306 ± 3 kJ/mol, reaction energy 215 ± 3 kJ/mol  ([1,3] hydrogen shift)
→ OC1=CC=CC(C(F)F)C1: barrier 359 ± 3 kJ/mol, reaction energy 42 ± 3 kJ/mol  ([1,5] hydrogen shift)
→ C=CCC(C=C=O)C(F)F: barrier 372 ± 3 kJ/mol, reaction energy 130 ± 3 kJ/mol
→ C=CCC(=O)CC=C(F)F: barrier 377 ± 3 kJ/mol, reaction energy 133 ± 3 kJ/mol
→ O=C1[C@@H]2[C@H](C(F)F)CC[C@H]12: barrier 393 ± 9 kJ/mol, reaction energy 129 ± 3 kJ/mol